Addition: 8 computed examples (gas phase, no zero-point energy; relative to separate molecules; closed-shell steps only; machine-learned potential, ±3 kJ/mol)

barrier, reaction energy in kJ/mol
CCO.N#CCC1CC1>>CCOC(=N)CC1CC1  218  -54
N#CCc1ccc(F)cc1.O>>N#CCC1=C[C@@H](O)[C@H](F)C=C1  335  +90
N#CCCF.c1ccoc1>>FCC=C=NC1CC=CO1  221  +84
CCO.COC(=O)CC#N>>CCOC(=N)CC(=O)OC  214  -66
C=CC(=C)OC.N#CCC(F)F>>C=C=C(CC(=N)CC(F)F)OC  205  +32
CS.N#CCC(N)=O>>CSC(N)(O)CC#N  147  +11
C=P.N#CCC1CO1>>PCN=C=CC1CO1  155  +28
C1=CCC=C1.CSCC#N>>C[S+]([CH-]C#N)C1C=CCC1  150  +67